Isomers by computed energy, kJ/mol (electronic energies, gas phase; best shapes found)

isomer,energy
CCC(C)(P)C(=O)S,0
CCC(C)(P)C(O)=S,10 ± 2
CC[C@]1(C)P[C@]1(O)S,69 ± 2

---

isomer,energy
C=C(CC)C(=O)/C(O)=C\C,0
C/C=C(/C)C(=O)/C(O)=C\C,9 ± 2
C/C=C1/OC(C)(CC)C1=O,15 ± 2
CC#CC(=O)C(C)(O)CC,47 ± 2

---

isomer,energy
O/C=N/OP(F)F,0
O/N=C(/O)P(F)F,99 ± 2
[O-]/[NH+]=C(\O)P(F)F,116 ± 2
[O-]/[N+](=C/O)P(F)F,142 ± 2
O=NC(O)P(F)F,166 ± 2

---

isomer,energy
COC(=O)C(C)N,0
COC(N)C(C)=O,70 ± 2
COC(C)(O)C=N,88 ± 2
C=C(OC)C(N)O,110 ± 2
C[C@]1([C@@H](N)O)CO1,123 ± 2
CO[C@]1(C)O[C@@H]1N,137 ± 2

---

isomer,energy
CC1=CC(=O)OC1,0
CC1=COC(=O)C1,17 ± 1
Cc1coc(O)c1,63 ± 1
C/C(C=C=O)=C/O,133 ± 1
CC(=C=CO)C=O,190 ± 1

---

isomer,energy
CC(C)(C=O)C(O)OCC#N,0
COC(O)(C#N)C(C)(C)C=O,10 ± 3
CC(C)(C=O)C(=O)C(=N)CO,12 ± 3
CC(C)(C=O)C1(O)OCC1=N,67 ± 3
CC1(C)[C@H](O)N=C2CO[C@@]21O,112 ± 3
CC(C)(C=O)[C@]12OC[C@@]1(N)O2,145 ± 3

---

isomer,energy
CC(=N)C(O)(F)C#N,0
C/C(=N\O)C(F)C#N,141 ± 2
C/C(NO)=C(\F)C#N,186 ± 2
C/C(=N\O)C(F)=C=N,256 ± 2

---

isomer,energy
CCCCC[Si](C)(O)O,0
CCCCCC[SiH](O)O,52 ± 3
CCCCC[SiH](O)CO,236 ± 3

---

isomer,energy
CC1(O)C=NNC1,0
CN/N=C\C(C)=O,14 ± 2
C[C@]12CNN[C@H]1O2,97 ± 2

---

isomer,energy
COC(=O)NC(C)Cl,0
CNC(=O)OC(C)Cl,7 ± 2
COC(=N)OC(C)Cl,103 ± 2